Easiest reactions found, calculated (gas phase, electronic energies; products apart; closed-shell steps only)

**CC[C@]1(SNC)C=N[C@@H]1C**

| product | barrier (eV) | reaction energy (eV) |
|---|---|---|
| C/C=N/C=C(\CC)SNC | 1.39 ± 0.03 | -0.45 ± 0.03 |
| C/C=N\C=C(\CC)SNC | 1.65 ± 0.03 | -0.19 ± 0.03 |
| C=N.C=NC(C)C(=S)CC | 3.11 ± 0.03 | 0.31 ± 0.03 |

---

**CC(C)=C1BC1C**

| product | barrier (eV) | reaction energy (eV) |
|---|---|---|
| BC(C=C)=C(C)C | 0.65 ± 0.02 | -0.71 ± 0.02 |
| B/C(=C/C)C(=C)C | 2.24 ± 0.02 | -0.77 ± 0.02 |
| B/C(=C\C)C(=C)C | 2.32 ± 0.09 | -0.71 ± 0.02 |
| B=C(CC)C(=C)C | 2.36 ± 0.02 | 0.06 ± 0.02 |

---

**C=C(C)C(CC)C(=C)C**

| product | barrier (eV) | reaction energy (eV) |
|---|---|---|
| C=C1CC[C@H](C)[C@H]1CC | 3.07 ± 0.09 | -0.61 ± 0.02 |
| C#CC.CCC=C(C)C | 3.13 ± 0.02 | 1.54 ± 0.02 |
| C=C1CC(C)(C)C1CC | 3.21 ± 0.09 | 0.16 ± 0.02 |
| C=C(C)[C@]1(CC)C[C@H]1C | 3.32 ± 0.09 | 0.28 ± 0.02 |
| CC[C@H]1C(C)=CC[C@@H]1C | 4.73 ± 0.02 | -0.75 ± 0.02 |

---

**C=Cc1cc(Br)[nH]n1**

| product | barrier (eV) | reaction energy (eV) |
|---|---|---|
| C=Cc1cc(Br)n[nH]1 | 2.17 ± 0.02 | -0.01 ± 0.02 |
| C=CC1=CC(Br)N=N1 | 2.48 ± 0.03 | 1.12 ± 0.02 |